Isomers, calculated energies in kJ/mol (gas phase, no zero-point energy; best shapes found; ±3 kJ/mol)

CC=C=N[C@@H](F)C[C@H](C)C=O  0
CC=C=NC(F)C/C=C/CO  54
CC=C=N[C@@H](F)C[C@@H]1C[C@H]1O  76